Isomers by computed energy, kcal/mol (gas phase, no zero-point energy; best shapes found)

C=C(C)C1[BH2-][S+]1C < B[C@@H]1[C@@H](C)[C@H]1SC < B[C@]1(SC)C[C@H]1C
0.0, 12.3 ± 0.5, 12.8 ± 0.5

C/C=C1\OPC(C)(CO)O1 < C/C=C1/OPC(C)(CO)O1 < CC1(P)COCCC(=O)O1 < C=CC(=O)OC(C)(P)CO
0.0, 0.8 ± 0.7, 3.0 ± 0.7, 5.0 ± 0.7

C=CC(N/C=C\C(N)=O)c1ccccc1 < C=CC(/N=C/C=C(/N)O)c1ccccc1 < C=C/C(=N\C/C=C(/N)O)c1ccccc1
0.0, 11.7 ± 1.1, 22.5 ± 1.1

CN1CNC(C(F)(Cl)Cl)C1 < C=N[C@](F)(Cl)[C@H](Cl)CNC < C=NC(CNC)C(F)(Cl)Cl
0.0, 4.6 ± 0.7, 11.6 ± 0.7

C=CC1=C(S)C(Cl)=C(C)C1=O < C=CC#CC(=S)C(C)C(=O)Cl < CC(=C=O)C(Cl)=C=C=CCS < C=CC#CC(S)(Cl)C(C)=C=O < CC=C=C1SC1(Cl)C(C)=C=O
0.0, 28.9 ± 0.8, 48.2 ± 0.8, 49.2 ± 0.8, 49.3 ± 0.8

CSCS(C)(=O)=O < COS(=O)CSC < C[S+](C)CS(=O)[O-] < C[S+](C)[CH-]S(=O)O < [CH2-][S+](C)CS(=O)O
0.0, 16.3 ± 0.5, 34.6 ± 0.5, 50.6 ± 0.5, 62.0 ± 0.5